Loss of hydrogen bromide, calculated (electronic energies, gas phase; products apart; closed-shell steps only)

barrier, reaction energy in kJ/mol
CC(=S)COCBr → Br.CC1=COCS1: 146 ± 3, 16 ± 2
C/C=C(\C=O)C(Br)CO → Br.C/C=C(\C=O)CC=O: 209 ± 3, 40 ± 3
CC[C@@]1(Br)CC=C[C@@H]1OC → Br.CCC1=CC=CC1OC: 210 ± 3, 75 ± 3
C/N=C(/OCN)C(=O)Br → Br.C=NC(=C=O)OCN: 247 ± 3, 194 ± 3
C#CC(=C)Br → Br.C#CC#C: 279 ± 9, 120 ± 2
C=C1OCCC1(N)Br → Br.C=C1OCC=C1N: 299 ± 2, 64 ± 2